Computed barriers and reaction energies (electronic energies, gas phase; products apart, ions in contact; closed-shell steps only; from a machine-learned potential)

reactant: N#C[CH2:4][CH:3]1C(c2ccncc2)=C([O-])[O:1][C:2]1=O
product: N#C[CH2:4][C:2](=O)/[CH:3]=C(\C(=O)[O-:1])c1ccncc1
bonds: broken O1–C2, C3–C4; formed C2–C4
barrier: 39.5 ± 1.1 kcal/mol
reaction energy: 15.5 ± 1.1 kcal/mol

reactant: N#[C:3][CH2:2]C1C(=O)OC([O-])=[C:1]1c1ccncc1
product: N#[C-:3].O=C1OC(=O)[C@@:1]2(c3ccncc3)[C@@H]1[CH2:2]2
bonds: broken C2–C3; formed C1–C2
barrier: 56.9 ± 1.1 kcal/mol
reaction energy: 38.1 ± 1.1 kcal/mol

reactant: CO[C@@:1]1(SC)C[C@H:2]1[CH:3]=S
product: CO[CH:1](C[CH:2]=[C:3]=S)SC
bonds: broken C1–C2, C3–H4; formed C1–H4
barrier: 41.4 ± 2.1 kcal/mol
reaction energy: -2.5 ± 0.6 kcal/mol

reactant: CO[C@@]1(SC)[CH2:1][C@H:2]1[CH:3]=S
product: COC(SC)([CH3:1])[CH:2]=[C:3]=S
bonds: broken C1–C2, C3–H4; formed C1–H4
barrier: 53.4 ± 2.1 kcal/mol
reaction energy: -3.9 ± 0.6 kcal/mol

reactant: CO[C@@:1]1(SC)[CH2:2][C@H:3]1[CH:4]=S
product: CO/[C:1](SC)=[CH:3]\[CH2:2][CH:4]=S
bonds: broken C1–C2, C3–C4; formed C2–C4
barrier: 57.5 ± 0.7 kcal/mol
reaction energy: -4.1 ± 0.6 kcal/mol

reactant: CO[C@:1]1([S:2]C)[C@H](C=S)[CH2:3]1
product: CO[C:1]1=[CH:3]C1C=S.C[SH:2]
bonds: broken C1–S2, C3–H4; formed S2–H4
barrier: 82.3 ± 0.7 kcal/mol
reaction energy: 47.9 ± 0.7 kcal/mol

reactant: N#C[Si](F)([C:2]#[CH:1])[CH3:3]
product: N#C[Si]1(F)[C:2](=[CH2:1])[CH2:3]1
bonds: broken C3–H4; formed C1–H4, C2–C3
barrier: 87.0 ± 2.1 kcal/mol
reaction energy: 28.2 ± 0.5 kcal/mol

reactant: C[Si:3](F)([C:2]#[CH:1])[C:4]#N
product: C[Si:3]1(F)[CH:1]=[C:2]1[C:4]#N
bonds: broken Si3–C4; formed C1–Si3, C2–C4
barrier: 98.0 ± 0.5 kcal/mol
reaction energy: 17.3 ± 0.5 kcal/mol

reactant: O=[C:1]([F:2])[C:3]1(F)CC[NH:4]1
product: F[C:3]1=[N:4]CC1.[FH:2].[O+]#[C-:1]
bonds: broken C1–F2, C1–C3, N4–H5; formed F2–H5
barrier: 54.3 ± 0.6 kcal/mol
reaction energy: 23.2 ± 0.6 kcal/mol

reactant: O=C(F)[C:1]1(F)[CH2:2][CH2:3][NH:4]1
product: O=C(F)[C:1](F)=[CH2:2].[CH2:3]=[NH:4]
bonds: broken C1–N4, C2–C3
barrier: 66.2 ± 2.1 kcal/mol
reaction energy: 21.4 ± 0.6 kcal/mol

reactant: O=C(F)[C:1]1(F)[CH2:2][CH2:3][NH:4]1
product: O=C(F)[C:1](F)=[NH:4].[CH2:2]=[CH2:3]
bonds: broken C1–C2, C3–N4
barrier: 68.0 ± 2.1 kcal/mol
reaction energy: 16.4 ± 0.6 kcal/mol

reactant: C(C[C:3]([N:2]=[NH:1])=[O:4])C1CO1
product: C(C[C:3][OH:4])C1CO1.[N:1]#[N:2]
bonds: broken N1–H5, N2–C3; formed O4–H5
barrier: 28.6 ± 0.6 kcal/mol
reaction energy: 5.1 ± 0.6 kcal/mol

reactant: N=[N:1]C(=O)[CH2:2]CC1CO1
product: N=[NH+:1]/C([O-])=[CH:2]/CC1CO1
bonds: broken C2–H3; formed N1–H3
barrier: 59.4 ± 0.6 kcal/mol
reaction energy: 19.9 ± 2.1 kcal/mol

reactant: N=NC(=O)C[CH2:1][CH:2]1C[O:3]1
product: N=NC(=O)C/[CH:1]=[CH:2]/C[OH:3]
bonds: broken C1–H4, C2–O3; formed O3–H4
barrier: 62.2 ± 0.6 kcal/mol
reaction energy: -9.0 ± 0.6 kcal/mol

reactant: N=NC(=O)CC[CH:1]1[CH2:2][O:3]1
product: N=NC(=O)CC[CH2:1][CH:2]=[O:3]
bonds: broken C1–O3, C2–H4; formed C1–H4
barrier: 62.5 ± 2.1 kcal/mol
reaction energy: -20.6 ± 0.6 kcal/mol

reactant: N=NC(=O)CC[CH:1]1[CH2:2][O:3]1
product: N=NC(=O)CC[C:1]([CH3:2])=[O:3]
bonds: broken C1–H4, C2–O3; formed C2–H4
barrier: 63.9 ± 2.1 kcal/mol
reaction energy: -29.7 ± 0.6 kcal/mol

reactant: CO[CH2:1][C:2]1([OH:3])CCCC1
product: CO[CH:1]=[C:2]1CCCC1.[OH2:3]
bonds: broken C1–H4, C2–O3; formed O3–H4
barrier: 72.6 ± 0.4 kcal/mol
reaction energy: 14.4 ± 0.4 kcal/mol

reactant: COC[C:1]1([OH:2])CCC[CH2:3]1
product: COC[C:1](CCC[CH3:3])=[O:2]
bonds: broken C1–C3, O2–H4; formed C3–H4
barrier: 86.1 ± 0.4 kcal/mol
reaction energy: 5.6 ± 0.4 kcal/mol

reactant: C1CCC(C[O:2][CH3:1])([OH:3])C1
product: C1CCC(C[OH:2])([O:3][CH3:1])C1
bonds: broken C1–O2, O3–H4; formed C1–O3, O2–H4
barrier: 89.2 ± 0.4 kcal/mol
reaction energy: 2.4 ± 0.4 kcal/mol

reactant: CO[CH2:1][C:2]1([OH:3])CCCC1
product: C1CC[C:2](=[O:3])C1.CO[CH3:1]
bonds: broken C1–C2, O3–H4; formed C1–H4
barrier: 95.3 ± 0.4 kcal/mol
reaction energy: 13.1 ± 0.4 kcal/mol

reactant: COC[C:1]1([OH:2])CCC[CH2:3]1
product: COC[C@@H:1]1CCC[C@@H:3]1[OH:2]
bonds: broken C1–O2, C3–H4; formed C1–H4, O2–C3
barrier: 96.6 ± 0.4 kcal/mol
reaction energy: 2.4 ± 0.4 kcal/mol

reactant: C[PH:3]C(=S)C(O)[CH:2]=[CH2:1]
product: C[P:3]1C(=S)[C@H](O)[C@@H:2]1[CH3:1]
bonds: broken P3–H4; formed C1–H4, C2–P3
barrier: 42.8 ± 0.6 kcal/mol
reaction energy: -8.8 ± 0.6 kcal/mol

reactant: C[PH:4]C(C(O)[CH:2]=[CH2:1])=[S:3]
product: C/[P:4]=C1/C(O)[CH2:2][CH2:1][S:3]1
bonds: broken P4–H5; formed C1–S3, C2–H5
barrier: 46.1 ± 2.1 kcal/mol
reaction energy: -22.4 ± 0.6 kcal/mol

reactant: C[PH:3]C(=S)C(O)[CH:2]=[CH2:1]
product: C[P:3]1C(=S)C(O)[CH2:2][CH2:1]1
bonds: broken P3–H4; formed C1–P3, C2–H4
barrier: 47.3 ± 0.6 kcal/mol
reaction energy: -24.8 ± 0.6 kcal/mol

reactant: CP[C:3](=S)[CH:2](O)C=[CH2:1]
product: CP[C:3](=S)[CH2:1]/C=[CH:2]/O
bonds: broken C2–C3; formed C1–C3
barrier: 52.5 ± 0.6 kcal/mol
reaction energy: -0.9 ± 0.6 kcal/mol

reactant: CPC([CH:3](O)[CH:2]=[CH2:1])=[S:4]
product: CP/C(=[CH:3]/O)[SH:4].[CH:1]#[CH:2]
bonds: broken C1–H5, C2–C3; formed S4–H5
barrier: 60.1 ± 0.6 kcal/mol
reaction energy: 35.6 ± 0.6 kcal/mol

reactant: CP[C:5](=S)[CH:3]([CH:2]=[CH2:1])[OH:4]
product: CP[C:5](=S)[CH:2]([CH3:1])[CH:3]=[O:4]
bonds: broken C3–C5, O4–H6; formed C1–H6, C2–C5
barrier: 70.6 ± 0.6 kcal/mol
reaction energy: -10.6 ± 0.6 kcal/mol

reactant: CN(C#[C:1]F)/C(F)=[CH:2]/O
product: CN1[C][CH:1](F)[C:2](O)=C1F
bonds: broken C2–H3; formed C1–C2, C1–H3
barrier: 49.5 ± 0.6 kcal/mol
reaction energy: -20.1 ± 0.6 kcal/mol

reactant: CN([C:1]#[C:2]F)/[C:3](F)=C/[OH:4]
product: CN1/[C:1](=[CH:2]\F)[C:3]1(F)C=[O:4]
bonds: broken O4–H5; formed C1–C3, C2–H5
barrier: 52.3 ± 0.6 kcal/mol
reaction energy: -24.6 ± 0.6 kcal/mol

reactant: CN(C#[C:1]F)/[C:2](F)=[CH:3]/O
product: CN1[C][C@@:1]2(F)[C@:2]1(F)[C@@H:3]2O
bonds: formed C1–C2, C1–C3
barrier: 53.3 ± 0.6 kcal/mol
reaction energy: 23.7 ± 0.6 kcal/mol